Calculated reactions (electronic energies, gas phase; products apart; ±0.8 kcal/mol)

C[C@@H]([C@@H](C)NP(C)C)[C@@H]([NH2:1])[SH:2] → C[C@@H]([C@@H](C)NP(C)C)[C@@H]([NH3+:1])[S-:2] ([1,3] hydrogen shift): broken S2–H3; formed N1–H3; Ea = 29 kcal/mol   energy change +16 kcal/mol

C[C@@H](NP(C)C)[C@H:1](C)[C@@H:2](N)[SH:3] → CC(NP(C)C)[CH2:1]C.N[CH:2]=[S:3] (fragmentation): broken C1–C2, S3–H4; formed C1–H4; Ea = 76 kcal/mol   energy change +6 kcal/mol

C[C@@H](NP(C)C)[C@H:1](C)[C@H:2](S)[NH2:3] → CC(NP(C)C)[CH2:1]C.S[CH:2]=[NH:3] (fragmentation): broken C1–C2, N3–H4; formed C1–H4; Ea = 105 kcal/mol   energy change +18 kcal/mol